Calculated barriers (electronic energies, gas phase; closed-shell steps only)

# C#CCC(CC(F)F)(OC)OC

| product | barrier (kJ/mol) | kind |
|---|---|---|
| C#CCC(/C=C/F)(OC)OC.F | 277 ± 4 | loss of hydrogen fluoride |
| C=C1COC(CC(F)F)(OC)C1 | 350 ± 9 |  |
| C=C=CC.COC(=O)CC(F)F | 368 ± 4 |  |